Computed reactions, easiest found (electronic energies, gas phase; products apart; from a machine-learned potential, ±0.6 kcal/mol)

C[C@H](CO)[C@@](C)(F)Cl

| product | reaction energy (kcal/mol) | barrier (kcal/mol) | kind |
|---|---|---|---|
| C=C(F)C(C)CO.Cl | 20.2 | 51.9 | loss of hydrogen chloride |
| C/C(F)=C(\C)CO.Cl | 19.1 | 52.7 | loss of hydrogen chloride |
| C=C(Cl)C(C)CO.F | 16.0 | 57.6 | loss of hydrogen fluoride |
| C/C(Cl)=C(/C)CO.F | 15.5 | 65.2 | loss of hydrogen fluoride |
| C=C(C)C(C)(F)Cl.O | 11.2 | 70.7 | loss of water |
| C[C@@H](Cl)[C@](C)(F)CO | -1.1 | 74.7 |  |
| CC(C)(Cl)C(F)CO | 0.8 | 81.3 |  |
| C=O.CCC(C)(F)Cl | 18.0 | 95.3 | loss of formaldehyde |